Computed reactions, easiest found (gas phase, electronic energies; ±0.6 kcal/mol)

C#C/C=C(/CF)C1CC1
* C=C=CC(CF)=C1CC1, barrier 55 kcal/mol, ΔE 8 kcal/mol
* C=C=C/C(=C/F)C1CC1, barrier 79 kcal/mol, ΔE 1 kcal/mol